Loss of formaldehyde: 7 computed examples (gas phase, electronic energies; products apart; closed-shell steps only)

(reaction energy, barrier; eV)
CCC(C=O)(CCO)N(C)C>>C=O.CCC(C)(C=O)N(C)C  0.74 ± 0.03  3.58 ± 0.03
C=C[SiH](S)C(=C)COC>>C=C[SiH](S)C(=C)C.C=O  0.35 ± 0.03  2.10 ± 0.03
C/C=C/C([SiH3])(NCO)OC>>C=O.CC/C=C(\[SiH3])NCO  0.35 ± 0.03  2.13 ± 0.03
CCC1(C)CC(CO)=C(Cl)S1>>C=O.CCC1(C)CC=C(Cl)S1  0.95 ± 0.03  3.40 ± 0.09
CC(=N)COCNP(C)C>>C=O.CC(=N)CNP(C)C  0.67 ± 0.03  3.15 ± 0.03
CC/N=C(/SCO)C(C)O>>C=O.CCNC(=S)C(C)O  0.19 ± 0.03  0.64 ± 0.03
COC1(C)C(=N)C1=S>>C=O.CC1=C(N)C1=S  -0.59 ± 0.02  1.73 ± 0.03